Isomers by computed energy, eV (gas phase, electronic energies; best shapes found; machine-learned potential, ±0.02 eV)

| isomer | energy |
|---|---|
| O[C@H]1C=C(Br)O[C@@H]1O | 0.00 |
| O=CC(O)/C=C(\O)Br | 0.03 |
| O=C(Br)C1[C@H](O)[C@H]1O | 0.11 |
| O=C1[C@H](O)[C@@H](O)[C@H]1Br | 0.30 |
| O/C=C(O)\C=C(/O)Br | 0.35 |
| O[C@@H]1[C@H]2O[C@](O)(Br)[C@@H]12 | 1.33 |

| isomer | energy |
|---|---|
| CC#C/C(C)=C(/C)[SiH3] | 0.00 |
| C=C([SiH3])C(C)=C=CC | 0.02 |
| CC1=C=C(C)C(C)[SiH2]1 | 0.60 |
| CC=C=C(C)C(C)=[SiH2] | 0.79 |